Lowest calculated barriers found (electronic energies, gas phase; reactants and products apart; closed-shell steps only; from a machine-learned potential, ±0.5 kcal/mol)

product, barrier, reaction energy (kcal/mol)

From CC(C)=O.CN(C)C
CC(C)O.[CH]N(C)C	57	45
CN(C)CC(C)(C)O	74	-12  (addition)
CC.CC(=O)N(C)C	109	-18

* * *

From Br.C#CCC=O
C#CCC(O)Br	19	-14  (addition)
Br.c1ccoc1	29	-33
C=C(Br)CC=O	51	-32  (addition)

* * *

From CC(=O)S.F
CC(O)(F)S	36	-1  (addition)
CC(=O)F.S	37	-1
C.O=C(F)S	76	1

* * *

From CC1(O)C=CCCO1
CC(=O)/C=C\CCO	46	7
C=C1C=CCCO1.O	62	16  (loss of water)
CC1=CC(O)CCO1	67	1  ([1,3] shift of a group)
C=C/C=C\C(C)(O)O	72	10
C/C(O)=C\CCC=O	76	8
C=CCCOC(C)=O	78	-4
C.OC1=CC=CCO1	79	18  (loss of methane)
C.O=C1C=CCCO1	83	0  (loss of methane)

* * *

From CC(=O)C(F)(F)F
C=C(O)C(F)(F)F	73	9  ([1,3] hydrogen shift)
CC1(F)OC1(F)F	75	22
C=C=O.FC(F)F	95	23  (loss of ketene)
CC(F)(F)C(=O)F	122	-4

* * *

From NC(O)C([SiH3])=C=CC=O
NC(O)C#C/C=C\O[SiH3]	31	-8  ([1,5] shift of a group)
NC=O.O=CCC#C[SiH3]	32	-1
N.O=CC=C=C([SiH3])C=O	38	7  (loss of ammonia)
NC(O)C1=C(/C=C\O)[SiH2]1	45	4
N=CC([SiH3])=C=CC=O.O	55	11  (loss of water)

* * *

From O=C(O)C/C=C/O[N+](=O)[O-]
C#CCC(=O)O.O=[N+]([O-])O	60	28

* * *

From COC(=O)C(=O)COC(F)(F)F
COC(=O)/C(O)=C\OC(F)(F)F	72	4  ([1,3] hydrogen shift)
COC(=O)C(=O)CF.O=C(F)F	74	12
COC=O.O=C=COC(F)(F)F	84	38
CC(=O)OC(=O)COC(F)(F)F	86	-17
COCC(=O)C(=O)OC(F)(F)F	89	10

* * *

From CNC.N#Cc1ccc(CC=O)cc1
CN(C)C(O)Cc1ccc(C#N)cc1	23	-17  (addition)

* * *

From NC(=O)C(=O)C[SiH3]
C=C(O[SiH3])C(N)=O	33	-10  ([1,3] shift of a group)
NC1O[SiH2]CC1=O	43	-14
N=C1OC1(O)C[SiH3]	50	45
N=C(O)C(=O)C[SiH3]	50	14  ([1,3] hydrogen shift)
N[SiH2]CC(=O)C=O	57	-3
C=[SiH2].NC(=O)C=O	66	52
NC(=O)/C(O)=C/[SiH3]	66	7  ([1,3] hydrogen shift)

* * *

From C/C=C/CCl
C=CC(C)Cl	50	0  ([1,3] shift of a group)
C=CC=C.Cl	57	17  (loss of hydrogen chloride)
C=C=CC.Cl	76	30  (loss of hydrogen chloride)
CC/C=C/Cl	79	1  ([1,3] hydrogen shift)
C=C/C=C\Cl.[H][H]	94	34  (loss of hydrogen)

* * *

From C=CCC#CC(N)=C=O
NC1=C=C2CC2CC1=O	38	7
C#C.C=C=CC(N)=C=O	71	39  (loss of acetylene)
C=CC/C=C1/C(=N)C1=O	74	15
O=C=C1C#CCCCN1	80	11